Easiest reactions found, calculated (gas phase, no zero-point energy; from a machine-learned potential, ±0.3 kcal/mol)

reactant: C=CC[CH+]C1CC1
product: [CH2+]/C=C\CC1CC1
barrier: 16.0 kcal/mol
reaction energy: 8.7 kcal/mol

reactant: C=CC[CH+]C1CC1
product: [CH2+]/C=C/CC1CC1
barrier: 36.5 kcal/mol
reaction energy: 5.9 kcal/mol